Calculated reactions, lowest barriers found (gas phase, electronic energies; reactants and products apart)

# C=C=CC#CF.C=CC1=CN1F
- C=C1C=C=C(F)CC1C1=CN1F: Ea = 66 ± 4 kJ/mol, reaction energy -203 ± 4 kJ/mol
- C=C1C=C=C(F)C(C2=CN2F)C1: Ea = 96 ± 4 kJ/mol, reaction energy -203 ± 4 kJ/mol

# C=C1CC(C)=C(C)CC1=C
- CC1=C(C)CC2=C(CC2)C1: Ea = 183 ± 2 kJ/mol, reaction energy 33 ± 2 kJ/mol
- C=C=C1CC(C)(C(=C)C)C1: Ea = 333 ± 9 kJ/mol, reaction energy 161 ± 2 kJ/mol

# BrC1=CCCO1.O/C=C(\O)CCl
- O=C[C@@](O)(CCl)[C@@]1(Br)CCCO1: Ea = 103 ± 4 kJ/mol, reaction energy -150 ± 4 kJ/mol
- O=C(CCl)[C@@H](O)[C@]1(Br)CCCO1: Ea = 114 ± 4 kJ/mol, reaction energy -148 ± 4 kJ/mol
- O/C(=C\Cl)[C@@H](O)[C@]1(Br)CCCO1: Ea = 149 ± 4 kJ/mol, reaction energy -124 ± 4 kJ/mol

# FC#CC(F)S
- FC=C=C(F)S: Ea = 189 ± 2 kJ/mol, reaction energy -58 ± 2 kJ/mol
- F.FC#CC=S: Ea = 198 ± 2 kJ/mol, reaction energy 31 ± 2 kJ/mol
- F[C]/C(S)=C\F: Ea = 212 ± 2 kJ/mol, reaction energy 87 ± 2 kJ/mol
- FC(F)=C=CS: Ea = 219 ± 2 kJ/mol, reaction energy -78 ± 2 kJ/mol
- F[C]/C(F)=C\S: Ea = 262 ± 2 kJ/mol, reaction energy 65 ± 2 kJ/mol

# CC(C)OC(C)(O)Cl
- CC(=O)OC(C)C.Cl: Ea = 57 ± 2 kJ/mol, reaction energy -24 ± 2 kJ/mol
- CC(=O)Cl.CC(C)O: Ea = 177 ± 2 kJ/mol, reaction energy 30 ± 2 kJ/mol
- CC(=O)O.CC(C)Cl: Ea = 201 ± 2 kJ/mol, reaction energy -36 ± 2 kJ/mol
- C=CC.CC(O)(O)Cl: Ea = 282 ± 2 kJ/mol, reaction energy 78 ± 2 kJ/mol
- C=C(Cl)OC(C)C.O: Ea = 310 ± 2 kJ/mol, reaction energy 101 ± 2 kJ/mol

# CC#CO/C(C)=C/C
- CC#CC.CC=C=O: Ea = 184 ± 1 kJ/mol, reaction energy -6 ± 1 kJ/mol
- CC1=[C-][O+]=C(C)C1C: Ea = 192 ± 1 kJ/mol, reaction energy 67 ± 1 kJ/mol
- C=C=CC.CC=C=O: Ea = 197 ± 1 kJ/mol, reaction energy 11 ± 1 kJ/mol
- C=CC1(C)O/C1=C\C: Ea = 269 ± 1 kJ/mol, reaction energy -45 ± 1 kJ/mol